Calculated reactions, lowest barriers found (gas phase, electronic energies; reactants and products apart; closed-shell steps only; machine-learned potential, ±0.6 kcal/mol)

reaction, barrier, reaction energy (kcal/mol)
C=NOC(C)N.CC1(C=N)C=N1>>C=NO[C@@H](C)N[C@@H](N)[C@]1(C)C=N1  46  -13
CCC1(CS)N=C1C>>CC[C@@]12CS[C@]1(C)N2  39  -5
CCC1(CS)N=C1C>>C=S.CCC1=NC1C  52  31
CCC1(CS)N=C1C>>C=S.CCC1=C(C)N1  58  62
CCC1(CS)N=C1C>>C=C.CC1N=C1CS  63  32
CCC1(CS)N=C1C>>CC/C(=C/S)C(C)=N  69  -20
CCC1(CS)N=C1C>>C=C.CC1=C(CS)N1  73  62